Isomers, calculated energies in kcal/mol (gas phase, no zero-point energy; best shapes found)

isomer,energy
CC1(C)NC2NN2C1=O,0.0
CC(C)(C#N)N/C=[NH+]\[O-],16.7 ± 0.7
CC1(C)NC2[N-]OC1=[NH+]2,73.1 ± 2.1
CC1(C)NC2N=C1ON2,81.8 ± 0.7